Easiest reactions found, calculated (gas phase, no zero-point energy; reactants and products apart; closed-shell steps only; ±3 kJ/mol)

# C=C/C=C/OC.CSC(=O)CO
1. C=CCC(OC)OCC(=O)SC; ΔE -56 kJ/mol   Ea = 189 kJ/mol
2. CO/C=C/CCO/C(=C\O)SC; ΔE 17 kJ/mol   Ea = 213 kJ/mol
3. CO/C=C/CCOCC(=O)SC; ΔE -35 kJ/mol   Ea = 259 kJ/mol
4. COC/C=C\COCC(=O)SC; ΔE -9 kJ/mol   Ea = 270 kJ/mol

# C=C/C=C(/O)[BH2-][SH+]/C(=C/F)CN
1. NCC12[SH+][BH2-]C1(O)C=CCC2F; ΔE -110 kJ/mol   Ea = 134 kJ/mol

# CSCC(=O)SC.F
1. CSCC(O)(F)SC; ΔE 9 kJ/mol   Ea = 144 kJ/mol
2. CS.CSCC(=O)F; ΔE 24 kJ/mol   Ea = 154 kJ/mol
3. CSC.CSC(=O)F; ΔE 12 kJ/mol   Ea = 323 kJ/mol
4. CS.CSC(=O)CF; ΔE 58 kJ/mol   Ea = 331 kJ/mol

# CO[C@@H]1/C(=C(\C)Br)C[C@H]1C
1. Br.C=C=C1C[C@@H](C)[C@@H]1OC; ΔE 146 kJ/mol   Ea = 263 kJ/mol
2. C/C=C/C(COC)=C(/C)Br; ΔE -11 kJ/mol   Ea = 301 kJ/mol
3. CC1=C/C(=C(\C)Br)C1.CO; ΔE 79 kJ/mol   Ea = 311 kJ/mol

# CS.CSC(=O)C[Si](C)(C)C
1. CSC(O)(C[Si](C)(C)C)SC; ΔE 9 kJ/mol   Ea = 177 kJ/mol
2. CSC(=O)SC.C[Si](C)(C)C; ΔE -8 kJ/mol   Ea = 315 kJ/mol

# CC(=C=CO)CF
1. C/C(=C/C=O)CF; ΔE -95 kJ/mol   Ea = 206 kJ/mol
2. C#CC(C)(O)CF; ΔE 5 kJ/mol   Ea = 285 kJ/mol
3. C#C/C(C)=C/F.O; ΔE 46 kJ/mol   Ea = 308 kJ/mol
4. CC#CC=O.CF; ΔE 68 kJ/mol   Ea = 359 kJ/mol